Isomers, calculated energies in kJ/mol (electronic energies, gas phase; best shapes found; from a machine-learned potential)

CC(C)=CC(=O)NC=O  0
C=C(C)[C@@H]1C(=O)N[C@H]1O  82 ± 3
C=C(C)[C@@H]1C(O)=N[C@H]1O  152 ± 3

COC(=O)C(/C=C\O)N=C=O  0
COC(=O)[C@@H]1NC(=O)[C@H]1C=O  6 ± 3
COC(=O)C1NC(=O)/C1=C\O  26 ± 3
COC(=O)[C@@H]1N=C(O)[C@H]1C=O  78 ± 3

C[C@H]1/C(=N/ON=O)N[C@H]1O  0
C=CC(O)N/C(N=O)=N/O  3 ± 9
CC(C=O)C(N)(N=O)N=O  21 ± 3
C[C@@H]1[C@H](O)NC1(N=O)N=O  63 ± 3

C=CC[C@@H]1NC(=O)[C@H]1C1CC1  0
C=CC[C@@H]1N=C(O)[C@H]1C1CC1  69 ± 3
C=CC[C@H]1[C@H](C2CC2)N1C=O  89 ± 3
C1COC2=C(C3CC3)C(C1)N2  215 ± 3